Calculated reactions, lowest barriers found (gas phase, electronic energies; relative to the pair in contact; products in contact; from a machine-learned potential)

Reactions of C=[N+]([O-])[O-].CP(C)/C=C/[N+](=O)[O-]
- CP(C)C(C=[N+]([O-])[O-])C[N+](=O)[O-]: barrier 3.4 ± 0.8 kcal/mol; reaction energy -20.7 ± 0.8 kcal/mol  (addition)
- C=O.CP(C)/C=C/N=O.O=N[O-]: barrier 25.0 ± 2.2 kcal/mol; reaction energy -19.0 ± 0.9 kcal/mol  (loss of formaldehyde)
- C=[N+]([O-])O/C=C/P(C)C.O=N[O-]: barrier 25.2 ± 0.8 kcal/mol; reaction energy +1.6 ± 0.9 kcal/mol  (substitution at carbon)
- C=P(C)=CC=[N+]([O-])[O-].C[N+](=O)[O-]: barrier 28.6 ± 0.8 kcal/mol; reaction energy +19.6 ± 0.9 kcal/mol  (hydrogen transfer between molecules)